Computed barriers for different R in [R]C#C with formonitrile oxide ([3+2] cycloaddition) (gas phase, electronic energies; relative to separate molecules; lowest routes found; ±2 kJ/mol)

R = methylthio: C#CSC.C#[N+][O-] → CSc1cnoc1

| R | barrier relative to R = H (kJ/mol) | reaction energy (kJ/mol) |
|---|---|---|
| trifluoromethyl | -10 | -352 |
| hydroxymethyl | -4 | -333 |
| silyl | -3 | -311 |
| methylthio | -2 | -324 |
| trifluoromethoxy | -1 | -357 |
| H | 0 | -337 |
(R = H: 56 kJ/mol)